[R]c1ccccc1 with hydrogen chloride (addition): computed barriers against R (gas phase, electronic energies; relative to separate molecules; lowest routes found; ±0.8 kcal/mol)

R = 2-oxopropyl: CC(=O)Cc1ccccc1.Cl → CC(=O)CC1(Cl)C=CCC=C1

R,barrier / kcal/mol,reaction energy / kcal/mol
cyclopropyl,41.7,+16.6
trimethylsilyl,43.5,+15.2
carbamoyl,43.8,+19.3
2-oxopropyl,43.9,+17.2
fluoromethyl,44.9,+15.0